Calculated reactions, lowest barriers found (gas phase, no zero-point energy; products apart; from a machine-learned potential, ±0.02 eV)

# C=NC1(O)CO1
→ C=NC(=O)CO: barrier 1.26 eV, energy change -1.02 eV
→ C/N=C(/O)C=O: barrier 1.91 eV, energy change -1.01 eV
→ C=N.O=C1CO1: barrier 1.96 eV, energy change 0.61 eV
→ OC1=NCCO1: barrier 2.11 eV, energy change -1.61 eV  ([1,3] shift of a group)
→ C=NC(=O)OC: barrier 2.69 eV, energy change -1.26 eV

* * *

# C=NC(=O)C(F)PN
→ CN1C(=O)C(F)P1N: barrier 1.71 eV, energy change -1.21 eV
→ C=N[C@H](O)[C@H](F)P=N: barrier 2.15 eV, energy change 0.81 eV
→ C=NC(=O)/C=P\N.F: barrier 2.46 eV, energy change -0.27 eV  (loss of hydrogen fluoride)
→ C=NC(=O)/C=P/N.F: barrier 2.64 eV, energy change 0.01 eV  (loss of hydrogen fluoride)
→ C=NP(N)C(F)C=O: barrier 2.71 eV, energy change -0.08 eV
→ C=N/C(O)=C(\F)PN: barrier 2.97 eV, energy change 0.53 eV  ([1,3] hydrogen shift)